Isomers by computed energy, kcal/mol (electronic energies, gas phase; best shapes found)

CCC(=CC=O)CC < CC[C@H]1[C@@H](C)[C@@H]1C=O < C/C=C(/C=C\O)CC < CCC1(/C=C\O)CC1
0.0, 6.2 ± 0.3, 7.4 ± 0.3, 16.0 ± 0.3

---

C=C=CN=C=C=C(F)C(C)O < C=C=C=N[C]/C=C(/F)C(C)O < C=C=C=N[C]/C=C(\F)C(C)O
0.0, 11.9 ± 0.8, 14.6 ± 0.8